[1,5] shift of a group: 6 computed examples (gas phase, electronic energies; closed-shell steps only; machine-learned potential, ±3 kJ/mol)

barrier in kJ/mol
- CSC1(C)NC=NC1=O → CSC1(C)O/C1=N/C=N: 216
- COC/N=C1\C=CCS1 → C=C/C=C1\SN1COC: 270
- C/C=C(N)/C(Cl)=N\CS → C=N/C(Cl)=C(/N)C(C)S: 164
- C=C(C)/C(C)=N\C(F)OF → C/C(CF)=C(C)/N=C/OF: 185
- C/C(C(=S)N=O)=C1/CN1 → CC1=C(N=O)SCC1=N: 82
- C=C=NC(=C=CBr)CC → C#C/C(CC)=N\C(=C)Br: 126